Lowest calculated barriers found (electronic energies, gas phase; reactants and products apart; closed-shell steps only; from a machine-learned potential)

**C=C(C)N(CC)C(C)=O**
- C=C=O.CCN=C(C)C: barrier 2.37 ± 0.03 eV   ΔE 1.44 ± 0.03 eV
- C=C([O-])[N+](CC)=C(C)C: barrier 2.54 ± 0.03 eV   ΔE 1.42 ± 0.03 eV
- C=C.CC(=O)N=C(C)C: barrier 2.75 ± 0.03 eV   ΔE 0.93 ± 0.03 eV
- C=C=C.CC/N=C(\C)O: barrier 2.94 ± 0.03 eV   ΔE 1.96 ± 0.03 eV
- CCN1C(=O)CC1(C)C: barrier 3.26 ± 0.09 eV   ΔE -0.19 ± 0.03 eV
- [CH-]=C(C)[NH+](CC)C(C)=O: barrier 3.48 ± 0.03 eV   ΔE 3.42 ± 0.03 eV
- C=C.C=C(C)NC(C)=O: barrier 3.71 ± 0.03 eV   ΔE 0.83 ± 0.03 eV
- CCC/C(C)=N/C(C)=O: barrier 3.79 ± 0.09 eV   ΔE -0.17 ± 0.03 eV


**C[C@H]1CN=C(Cl)[C@@]1(C)C=O**
- C[C@H]1C=N[C@@]2(Cl)[C@@H](O)[C@@]12C: barrier 2.32 ± 0.03 eV   ΔE 0.84 ± 0.03 eV
- C=CC/N=C(Cl)\C(C)=C/O: barrier 2.51 ± 0.03 eV   ΔE 1.18 ± 0.03 eV
- C=O.CC1=C(Cl)N=CC1C: barrier 2.74 ± 0.03 eV   ΔE 1.22 ± 0.03 eV
- C[C@H]1C=N[C@@]2(Cl)OC[C@@]12C: barrier 3.02 ± 0.03 eV   ΔE 0.60 ± 0.03 eV
- C=C1C(Cl)=NCC1C.C=O: barrier 3.50 ± 0.03 eV   ΔE 1.22 ± 0.03 eV
- C.CC1C=NC(Cl)=C1C=O: barrier 3.51 ± 0.03 eV   ΔE 0.70 ± 0.03 eV


**CC(O)(S)CC1(C)CCC1**
- CC(=S)CC1(C)CCC1.O: barrier 1.74 ± 0.03 eV   ΔE 0.41 ± 0.03 eV
- CC(=O)CC1(C)CCC1.S: barrier 1.92 ± 0.03 eV   ΔE 0.28 ± 0.03 eV
- C/C(O)=C\C1(C)CCC1.S: barrier 2.31 ± 0.03 eV   ΔE 0.80 ± 0.03 eV
- C=C(S)CC1(C)CCC1.O: barrier 3.00 ± 0.03 eV   ΔE 0.59 ± 0.03 eV
- CC(=O)S.CC1(C)CCC1: barrier 3.89 ± 0.03 eV   ΔE 0.16 ± 0.03 eV
- CCC/C(C)=C/C(C)(O)S: barrier 4.18 ± 0.03 eV   ΔE -0.12 ± 0.03 eV


**C#CSC1=NN(O)N1.O=C1C(=O)N1O**
- C#CSC1=NN(OC2(O)C(=O)N2O)N1: barrier 1.80 ± 0.04 eV   ΔE -0.18 ± 0.04 eV


**CC1N=CC12CC2**
- C/C=N/C=C1CC1: barrier 1.69 ± 0.02 eV   ΔE 0.09 ± 0.02 eV
- C=CC1(C=N)CC1: barrier 2.14 ± 0.09 eV   ΔE -0.41 ± 0.02 eV
- CCC1=CN=C1C: barrier 3.19 ± 0.02 eV   ΔE 0.85 ± 0.02 eV
- [C-]#[N+]C(C)C1CC1: barrier 3.43 ± 0.02 eV   ΔE -0.38 ± 0.02 eV
- CCC1=C=NC1C: barrier 4.22 ± 0.09 eV   ΔE 2.63 ± 0.09 eV


**BrC1=C=CC=CS1**
- S=C/C=C\C#CBr: barrier 1.05 ± 0.02 eV   ΔE 0.23 ± 0.02 eV
- Brc1[c-][s+]ccc1: barrier 1.69 ± 0.02 eV   ΔE -0.40 ± 0.02 eV
- BrC1C=CC#CS1: barrier 2.06 ± 0.03 eV   ΔE 0.92 ± 0.02 eV
- BrC1=C2C=CC2S1: barrier 2.60 ± 0.02 eV   ΔE 0.98 ± 0.02 eV
- C#C.C#CC(=S)Br: barrier 2.86 ± 0.02 eV   ΔE 1.97 ± 0.02 eV